Calculated reactions, lowest barriers found (gas phase, electronic energies; reactants and products apart; closed-shell steps only)

reaction, barrier, reaction energy (kcal/mol)
C#[N+][O-].O=C(O)Cc1ccccc1 >> O=C(Cc1ccccc1)O/N=C\O  42.3 ± 0.9  -28.1 ± 0.9
CC(=O)NCC(=O)O.CN=[N+]=[N-] >> CC(=O)NCC1(O)ON=NN1C  35.2 ± 0.8  +10.9 ± 0.8
O[C@@]12CC[C@@H](C1)[C@]21[BH2-][OH+]1 >> BC(=O)C1(O)CCCC1  60.3 ± 0.6  -20.9 ± 0.6
O[C@@]12CC[C@@H](C1)[C@]21[BH2-][OH+]1 >> C[C@@H]1CCC(=O)[C@@]12[BH2-][OH+]2  71.1 ± 0.6  -32.0 ± 0.6
O[C@@]12CC[C@@H](C1)[C@]21[BH2-][OH+]1 >> O=C1CC[C@H]([C@H]2[BH2-][OH+]2)C1  73.1 ± 0.6  -24.3 ± 0.6
COC/C=C/CO >> C=CCCO.C=O  50.3 ± 0.3  +8.2 ± 0.3
COC/C=C/CO >> C=CC(O)COC  69.1 ± 0.4  -3.5 ± 0.3
COC/C=C/CO >> COCCC1CO1  72.3 ± 0.3  +8.7 ± 0.3
COC/C=C/CO >> C=CCOC.C=O  79.0 ± 2.0  +19.9 ± 0.3
COC/C=C/CO >> C=C=CCO.CO  79.9 ± 0.3  +26.4 ± 0.3
COC/C=C/CO >> COC[C@@H]1C[C@H]1O  80.4 ± 2.0  +5.3 ± 0.3
COC/C=C/CO >> C=C/C=C/OC.O  84.2 ± 0.3  +2.8 ± 0.3
COC/C=C/CO >> C=C/C=C/O.CO  84.3 ± 0.3  +7.8 ± 0.3
COC/C=C/CO >> CC(CO)CC=O  86.4 ± 0.3  -24.7 ± 0.3
CPC(=O)SS.FC1CC(=S)O1 >> CPC(=O)SSC(=S)CC(O)F  35.5 ± 0.9  -27.0 ± 0.8
CPC(=O)SS.FC1CC(=S)O1 >> CP[C@@](O)(SS)SC1=C[C@@H](F)O1  39.2 ± 0.9  +19.2 ± 0.9
C=CNS[C@@]1(C)C[C@@H]1Br >> CC(=S)C(Br)CCC=N  50.2 ± 2.2  -22.6 ± 0.6
C=CNS[C@@]1(C)C[C@@H]1Br >> C/C=N/S[C@@]1(C)C[C@@H]1Br  60.0 ± 0.6  -6.3 ± 0.6
C=CNS[C@@]1(C)C[C@@H]1Br >> C=CNS/C(C)=C(\C)Br  67.0 ± 0.6  -10.3 ± 0.6
C=CNS[C@@]1(C)C[C@@H]1Br >> C=C/N=[SH]/C1(C)CC1Br  73.0 ± 0.7  +37.5 ± 0.6
C=CNS[C@@]1(C)C[C@@H]1Br >> C[C@@H]1NS[C@@]2(C)[C@@H]1[C@@H]2Br  77.5 ± 0.6  -17.6 ± 0.6
C=CNS[C@@]1(C)C[C@@H]1Br >> C[C@]12SNCC[C@H]1[C@@H]2Br  106.9 ± 0.7  -13.9 ± 0.6